Calculated reaction energies (electronic energies, gas phase; products apart; closed-shell steps only; ±0.6 kcal/mol)

**CB(O)OC(=O)CCl**
* CB(O)CCl.O=C=O, energy change +15.9 kcal/mol
* CB(O)O/C(O)=C\Cl, energy change +23.1 kcal/mol
* CB1OCC(=O)O1.Cl, energy change +9.1 kcal/mol
* CB(O)O.O=C=CCl, energy change +41.1 kcal/mol
* OB1CC(O)(CCl)O1, energy change +21.6 kcal/mol
* CB(O)OCCl.[C-]#[O+], energy change +18.6 kcal/mol
**CC1=C(N)ON1F**
* C/C(=N\F)C(N)=O, energy change -75.6 kcal/mol
* CC1=NOC1(N)F, energy change -55.3 kcal/mol